Computed activation energies (gas phase, no zero-point energy; relative to separate molecules; closed-shell steps only; machine-learned potential, ±0.7 kcal/mol)

reaction, barrier (kcal/mol)
CN/C=C\ON.NC1C=CSS1>>C/N=C/[C@@H](ON)[C@@H]1C[C@@H](N)SS1,35.6
CN/C=C\ON.NC1C=CSS1>>CN[C@@H](CON)[C@@H]1C=C(N)SS1,41.0
C=CCNC(=O)CB(O)O>>CC1CN1C(=O)CB(O)O,75.7
C=CCNC(=O)CB(O)O>>CC1CN=C(CB(O)O)O1,76.7
C=CCNC(=O)CB(O)O>>OB(O)CC1=NCCCO1,78.0
C=CCNC(=O)CB(O)O>>OB(O)/C=C1\NCCCO1,83.7
C=CCNC(=O)CB(O)O>>OB(O)CC1(O)C=CCN1,85.3
C=CCNC(=O)CB(O)O>>C=CCN=C=O.CB(O)O,90.4
C=CCNC(=O)CB(O)O>>O=C1CCC(B(O)O)CN1,93.0
C=CCNC(=O)CB(O)O>>O=C1NCCCC1B(O)O,99.9
CNC(=O)Cc1ccc(Cl)cc1>>C=C1C=CC(Cl)=CC1.CN=C=O,75.8
CNC(=O)Cc1ccc(Cl)cc1>>CN=C=O.Cc1ccc(Cl)cc1,86.0
C=NC#CBO.CC1=NCNS1>>CC12SNCN1CN=C=C2BO,13.7
C=NC#CBO.CC1=NCNS1>>CC1(CNC#CBO)N=CNS1,43.0